Lowest calculated barriers found (gas phase, electronic energies; products in contact; closed-shell steps only)

Reactions of COc1ccc(C2C=CCOO2)cc1

| product | barrier (kcal/mol) | reaction energy (kcal/mol) |
|---|---|---|
| COc1ccc(C(O)/C=C\C=O)cc1 | 45 ± 2 | -54 ± 1 |
| COc1ccc(/C(O)=C/CC=O)cc1 | 50 ± 1 | -62 ± 1 |

Reactions of [O-]OCF

| product | barrier (kcal/mol) | reaction energy (kcal/mol) |
|---|---|---|
| C1OO1.[F-] | 15 ± 1 | 8 ± 1 |
| O=CF.[OH-] | 33 ± 1 | -38 ± 1 |
| F.O=C[O-] | 64 ± 1 | -118 ± 1 |

Reactions of CC(C)CO[O-]

| product | barrier (kcal/mol) | reaction energy (kcal/mol) |
|---|---|---|
| CC(C)C=O.[OH-] | 32 ± 1 | -36 ± 1 |
| CC(C)OC[O-] | 63 ± 1 | -57 ± 1 |

Reactions of CS(=O)CO[O-]

| product | barrier (kcal/mol) | reaction energy (kcal/mol) |
|---|---|---|
| C=S([O-])COO | 9 ± 1 | 7 ± 1 |
| C1OO1.CS[O-] | 24 ± 1 | 11 ± 1 |
| C=O.CS(=O)[O-] | 28 ± 1 | -80 ± 1 |
| CSO.O=C[O-] | 29 ± 1 | -103 ± 1 |
| CS[O-].O=CO | 31 ± 1 | -90 ± 1 |
| COOCS[O-] | 50 ± 1 | -1 ± 1 |

Reactions of [O-]OCCCl

| product | barrier (kcal/mol) | reaction energy (kcal/mol) |
|---|---|---|
| OOC[CH-]Cl | 17 ± 1 | 17 ± 1 |
| O=CCCl.[OH-] | 27 ± 1 | -53 ± 1 |
| [O-]C(O)CCl | 33 ± 1 | -72 ± 1 |

Reactions of CN(C)CO[O-]

| product | barrier (kcal/mol) | reaction energy (kcal/mol) |
|---|---|---|
| CN(C)C=O.[OH-] | 34 ± 1 | -55 ± 1 |
| C1OO1.C[N-]C | 42 ± 1 | 40 ± 1 |
| C[N-]COOC | 65 ± 1 | 15 ± 1 |
| C=NC.CO[O-] | 67 ± 1 | 10 ± 1 |

Reactions of [O-]OCC1CO1

| product | barrier (kcal/mol) | reaction energy (kcal/mol) |
|---|---|---|
| [O-]CC1COO1 | 12 ± 1 | -4 ± 1 |
| [O-]C1COOC1 | 17 ± 1 | -24 ± 1 |
| OOC[C-]1CO1 | 23 ± 1 | 22 ± 1 |
| O=CC1CO1.[OH-] | 28 ± 1 | -53 ± 1 |
| [O-]/C=C/COO | 47 ± 1 | -38 ± 1 |
| [CH-]1COOCO1 | 52 ± 1 | 11 ± 1 |

Reactions of O=C(O)CO[O-]

| product | barrier (kcal/mol) | reaction energy (kcal/mol) |
|---|---|---|
| O=C(O)C([O-])O | 19 ± 1 | -73 ± 1 |
| O=CC([O-])(O)O | 19 ± 1 | -70 ± 1 |